Isomers by computed energy, kcal/mol (gas phase, no zero-point energy; best shapes found; from a machine-learned potential)

isomer,energy
O=CC(F)O/C=C/CCO,0.0
O=CC(CCO)O/C=C/F,6.2 ± 0.7
O=C[C@H](F)OC[C@@H]1CCO1,9.0 ± 0.7
O/C=C(/F)O/C=C/CCO,9.9 ± 0.7

isomer,energy
CCC(ON=O)OC(C)=O,0.0
CCC(OC(C)=O)[N+](=O)[O-],1.1 ± 0.7
CC/C(OC(C)=O)=[N+](/[O-])O,18.9 ± 0.7
C=C([O-])OC(CC)[N+](=O)O,61.6 ± 2.1

isomer,energy
C=C(C)C(C)=[OH+],0.0
C=C(O)[C+](C)C,17.3 ± 0.2
CC1=C(C)[OH+]C1,32.3 ± 0.2

isomer,energy
CC1(F)C=CC=NC1,0.0
CC1(F)C=NC=CC1,0.3 ± 0.6
CN1C=CC=C(F)C1,9.8 ± 0.6
C[C@]1(F)C=N[C@@H]2C[C@@H]21,10.5 ± 0.6
CC1(F)C=C[CH-][NH+]=C1,11.5 ± 0.6
F[C@]12CNC=C[C@H]1C2,13.9 ± 0.6
C=N/C=C\C=C(/C)F,18.1 ± 0.6